Calculated start, saddle point and product (gas phase, no zero-point energy; from a machine-learned potential, ±0.02 eV)

CC(=O)CC#N.[Br-] → CC(=O)CBr.[C-]#N (substitution at carbon)

Reactant (Å):
C -0.827 -0.539 -0.079
C 0.378 -1.385 -0.344
O -1.965 -0.953 -0.121
C -0.539 0.907 0.313
C 0.009 1.656 -0.810
N 0.425 2.237 -1.720
H 1.021 -0.904 -1.080
H 0.075 -2.371 -0.685
H 0.949 -1.438 0.590
H 0.192 0.887 1.140
H -1.466 1.374 0.640
Br 1.675 -0.087 2.847

Transition state (Å), 2.15 eV above it:
C -0.546 -0.598 0.259
C 0.591 -1.342 -0.390
O -1.665 -1.054 0.346
C -0.191 0.732 0.845
C -0.525 1.538 -1.252
N -0.499 2.148 -2.251
H 0.998 -0.736 -1.198
H 0.229 -2.292 -0.775
H 1.371 -1.511 0.352
H 0.776 1.160 0.669
H -0.992 1.369 1.170
Br 0.378 -0.031 2.914

Product (Å), at 1.90 eV:
C -0.913 -0.714 0.364
C 0.233 -1.366 -0.348
O -2.050 -1.139 0.331
C -0.594 0.573 1.087
C 1.123 1.833 -1.415
N 1.608 2.282 -2.387
H 0.642 -0.638 -1.054
H -0.102 -2.270 -0.848
H 1.027 -1.595 0.363
H 0.054 1.205 0.469
H -1.504 1.063 1.409
Br 0.402 0.149 2.717

Changing bonds at start, saddle and product (Å; atoms numbered as listed): C4–C5 1.46, 2.27, 3.29; C4–Br12 3.51, 2.28, 1.96